Lowest calculated barriers found (electronic energies, gas phase; relative to separate molecules; products apart, ions in contact)

reaction, barrier, reaction energy (eV)
C=CCCN(C#[S+])COC>>[CH2+]/C=C\CN(C=S)COC  1.44 ± 0.03  +1.37 ± 0.09
C=CCCN(C#[S+])COC>>C=CC=C.COCN=C=[SH+]  1.90 ± 0.03  +0.98 ± 0.03
C=CCCN(C#[S+])COC>>C=CCC[N+]1=C(S)COC1  2.48 ± 0.03  -1.14 ± 0.03
C=CCCN(C#[S+])COC>>C=CCCN=C=[S+]C.C=O  2.69 ± 0.03  +0.04 ± 0.03
C=CCCN(C#[S+])COC>>C=CCCN(C)C#[S+].C=O  2.84 ± 0.03  +0.07 ± 0.03
C=CCCN(C#[S+])COC>>CO[C@H]1[C@@H](C)CCN1C#[S+]  3.27 ± 0.03  -1.16 ± 0.03
C1CN2NC12.S=C1CNC1=S>>C1CN2[NH2+]C12.S=C1CN=C1[S-]  0.19 ± 0.03  +0.17 ± 0.03
C=C[C@]1(C)CN(C)[C@@H]1S>>C=CC1(C)C[NH+](C)C1[S-]  1.29 ± 0.03  +0.60 ± 0.03
C=C[C@]1(C)CN(C)[C@@H]1S>>C/C=C(/C)CN(C)C=S  1.47 ± 0.03  -0.92 ± 0.03
C=C[C@]1(C)CN(C)[C@@H]1S>>C/C=C(\C)CN(C)C=S  1.62 ± 0.03  -0.90 ± 0.03
C=C[C@]1(C)CN(C)[C@@H]1S>>CN1C[C@@]2(C)CCS[C@@H]12  2.45 ± 0.09  -0.84 ± 0.03
C=C[C@]1(C)CN(C)[C@@H]1S>>C/N=C\S.C=CC(=C)C  3.00 ± 0.09  +0.37 ± 0.03
CC[C@H]1S[C@H]1P.NC#CC=S>>CC[C@H]1S[C@H]1PC(N)=C=CS  1.35 ± 0.09  -1.16 ± 0.03
C=NC1=CN[C@]1(F)[C@H](O)C=N>>C=N/C(C=N)=C(\F)C(O)C=N  1.30 ± 0.03  -0.55 ± 0.03
C=NC1=CN[C@]1(F)[C@H](O)C=N>>C=N/C(C=N)=C(/F)C(O)C=N  1.61 ± 0.03  -0.54 ± 0.03
C=NC1=CN[C@]1(F)[C@H](O)C=N>>C=N[C@@]12CN[C@]1(F)[C@H](O)C2=N  2.97 ± 0.09  -0.10 ± 0.03
C=NC1=CN[C@]1(F)[C@H](O)C=N>>C/N=C1\[C@H]2N[C@]1(F)[C@@H](C=N)O2  3.45 ± 0.03  +0.19 ± 0.03
CCCC(C)C1=CNSS1>>CCCC(C)/C([S-])=C/[NH+]=S  0.98 ± 0.09  +0.33 ± 0.09
CCCC(C)C1=CNSS1>>CCCC(C)C(C=N)=S=S  1.04 ± 0.03  +0.07 ± 0.03
CCCC(C)C1=CNSS1>>CCC[C@H]1C[C@@]12CNSS2  3.81 ± 0.09  +0.67 ± 0.03